Calculated reactions (gas phase, electronic energies; machine-learned potential)

**CC(C)S/C(C=O)=C/F**

| product | barrier (eV) | kind |
|---|---|---|
| C=CC.O=CC(=S)CF | 2.22 ± 0.03 | loss of propene |
| C=CC.O=C/C(S)=C\F | 2.89 ± 0.03 | loss of propene |
| CC(C)C(F)C(=S)C=O | 3.06 ± 0.09 | [1,3] shift of a group |
| C[C@@H]1C[C@@H](F)/C(=C\O)S1 | 3.14 ± 0.03 |  |
| C[C@@H]1C[C@@H](O)/C(=C\F)S1 | 3.67 ± 0.03 |  |
| C[C@@H]1C[C@H](F)[C@@H](C=O)S1 | 4.11 ± 0.03 |  |